Isomers, calculated energies in kJ/mol (gas phase, electronic energies; best shapes found; ±3 kJ/mol)

isomer,energy
CCC1C=C(BO)CC1,0
CC[C@H]1CC=C[C@@H]1BO,27
C=C(BO)/C=C(\C)CC,66
CC[C@H]1CC[C@@]2(BO2)C1,124

isomer,energy
O=C(COCO)OCBr,0
COOCC(=O)OCBr,259
COO/C=C(/O)OCBr,357